N#CC(N)=O with 6 partners: lowest calculated barriers found (gas phase, no zero-point energy; relative to separate molecules)

- nitrone → CN1CN=C(C(N)=O)O1 (barrier 39 ± 3 kJ/mol, reaction energy -117 ± 3 kJ/mol)
- hydrogen cyanide → N#CC(=N)OC=N (barrier 130 ± 2 kJ/mol, reaction energy 36 ± 2 kJ/mol)
- pyridine → NC(=O)C1=N[C@H]2C=C[C@@H]1C=N2 (barrier 139 ± 3 kJ/mol, reaction energy 25 ± 3 kJ/mol)
- aniline → N#C[C@](N)(O)[C@@H]1C=CC=CC1=N (barrier 157 ± 4 kJ/mol, reaction energy 102 ± 4 kJ/mol)
- silane → N#CC(N)O[SiH3] (barrier 175 ± 2 kJ/mol, reaction energy -113 ± 2 kJ/mol)
- methyl vinyl ether → COC(C)NC(=O)C#N (barrier 175 ± 3 kJ/mol, reaction energy -97 ± 3 kJ/mol)